Calculated reactions, lowest barriers found (gas phase, electronic energies; reactants and products apart; closed-shell steps only; machine-learned potential)

product, barrier, reaction energy (kcal/mol)

Reactions of C=C(Br)/C(NC)=C(/C)N
CN/C(C(C)=N)=C(/C)Br	27.7 ± 0.6	-5.9 ± 0.6
C=[NH+][C-](C(=C)Br)C(C)N	58.8 ± 0.7	25.9 ± 0.7


Reactions of N#CN([SiH3])C1=CN1
N#CN([SiH3])[C]C=N	20.3 ± 0.5	-10.9 ± 0.5
N=C1C=N[C]N1[SiH3]	27.3 ± 0.5	-29.1 ± 0.5
N#CN([SiH2-])C1=[NH+]C1	46.5 ± 0.5	7.2 ± 2.1
N#C/N=C1C=N\1.[SiH4]	54.6 ± 0.5	10.5 ± 0.5


Reactions of C=C(CCl)C(F)NC
C=C(/C=N/C)CCl.F	36.6 ± 0.6	9.8 ± 0.6
CN/C=C(/CF)CCl	46.1 ± 0.6	2.0 ± 0.6
CN[C@@H]1C[C@]1(F)CCl	48.0 ± 0.6	14.6 ± 0.6
CNC/C(=C/F)CCl	79.7 ± 0.6	8.4 ± 0.6


Reactions of C/C(C=O)=C(\Br)ON
CC(N)(C=O)C(=O)Br	23.9 ± 2.1	-52.5 ± 0.6
C/C(=C/O)C1(Br)NO1	35.8 ± 0.6	6.5 ± 0.6


Reactions of OCC=C=C=NC1CO1
C#C/C=N\C1CO1.C=O	44.1 ± 0.6	15.1 ± 0.6
N#C/C(=C\CO)CC=O	45.4 ± 0.7	-63.5 ± 0.6
O=CCN=C=C=CCO	49.8 ± 2.1	-17.4 ± 0.6
C1=CCOC=1NC1CO1	58.6 ± 0.7	-0.9 ± 0.6
C=C=C=C=NC1CO1.O	74.2 ± 0.6	15.9 ± 0.6


Reactions of CC1=CN(N)CCOC1
C=C(C)CN(N)CC=O	58.4 ± 0.6	1.8 ± 0.6
C=COCC(C)/C=N/N	59.8 ± 0.6	0.4 ± 0.6


Reactions of C/C=C\C1C=C1.CCC[SiH3]
CCC[SiH2]C(C)CC1C=C1	59.9 ± 0.7	-26.9 ± 0.7


Reactions of BC=O
[BH3-]C#[O+]	3.8 ± 0.2	-25.5 ± 0.3
B1CO1	38.9 ± 0.2	-24.5 ± 0.2
B=CO	75.1 ± 2.0	26.1 ± 0.2